Easiest reactions found, calculated (electronic energies, gas phase; reactants and products apart; closed-shell steps only)

C#CCc1ccc(CC#N)[nH]1

| product | reaction energy (kcal/mol) | barrier (kcal/mol) |
|---|---|---|
| C=C1CC12C=CC(CC#N)=N2 | +15.1 ± 0.8 | 63.0 ± 0.9 |
| C#CCC1=NC2(C=C1)CC2=N | +49.0 ± 0.8 | 70.7 ± 0.9 |

---

CCC(ON)S/C(C)=C/F

| product | reaction energy (kcal/mol) | barrier (kcal/mol) |
|---|---|---|
| C/C(S)=C\F.C/C=C\ON | +25.1 ± 0.7 | 52.2 ± 0.7 |

---

CC[C@H]1O[C@H]1N.CP(F)CSN

| product | reaction energy (kcal/mol) | barrier (kcal/mol) |
|---|---|---|
| CC[C@@H](NSCP(C)F)[C@H](N)O | -32.2 ± 0.8 | 47.6 ± 0.8 |
| CCCOC=N.CP(F)CSN | -14.2 ± 0.8 | 77.1 ± 0.8 |

---

CN[C@H](C)[C@@](C)(N)F

| product | reaction energy (kcal/mol) | barrier (kcal/mol) |
|---|---|---|
| CNC(C)C(C)=N.F | +15.4 ± 0.6 | 40.3 ± 0.6 |
| C.C/N=C/C(C)(N)F | +14.6 ± 0.6 | 83.9 ± 2.1 |
| C.CNC(C)C(=N)F | +14.9 ± 0.6 | 108.8 ± 0.6 |